Isomers, calculated energies in kJ/mol (gas phase, no zero-point energy; best shapes found; ±3 kJ/mol)

C[C@H]1C(=O)NCO[C@H]1C=N  0
CC(=C=O)C(C=N)OCN  145
C=C1C(=O)[C@H](N)[C@@H]1OCN  150
CC1=C([O-])[NH+]=CC1OCN  160